Calculated reaction energies (gas phase, electronic energies; products apart; closed-shell steps only)

Start: O=C[C@H]1C=C[C@H](c2cccs2)C=C1
1. O=C[C@@H]1[C@H]2C=C(c3cccs3)C[C@@H]12; ΔE = 1.6 ± 0.9 kcal/mol

---

Start: C/C(S)=N/OCN1NC1(C)C
1. C/C(S)=N/OC[N+](=N)[C-](C)C; ΔE = 8.8 ± 0.8 kcal/mol  (ring opening)
2. C/C(S)=N/OC/N=[NH+]/[C-](C)C; ΔE = 1.3 ± 0.8 kcal/mol  (ring opening)
3. C=C(S)NOCN1NC1(C)C; ΔE = 20.7 ± 0.8 kcal/mol  ([1,3] hydrogen shift)

---

Start: O=C(O)CC1C=CCC=C1
1. C=C(O)OC1C=CC=CC1; ΔE = 33.4 ± 0.4 kcal/mol  ([3,3] sigmatropic shift)
2. O=C1C[C@@H]2C=CCC[C@@H]2O1; ΔE = -8.4 ± 0.4 kcal/mol
3. CC(=O)O.c1ccccc1; ΔE = -12.8 ± 0.4 kcal/mol  (loss of acetic acid)
4. O=C1C[C@@H]2C=CC[C@@H](C2)O1; ΔE = -4.8 ± 0.4 kcal/mol
5. O=C(O)CC1=C[C@@H]2C[C@@H]2C1; ΔE = 10.2 ± 0.4 kcal/mol
6. CC1C=CCC=C1.O=C=O; ΔE = -4.6 ± 0.4 kcal/mol  (loss of carbon dioxide)
7. OC1=C[C@@H]2C=CCC[C@@H]2O1; ΔE = 16.8 ± 0.4 kcal/mol
8. O.O=C=CC1C=CCC=C1; ΔE = 38.5 ± 0.4 kcal/mol  (loss of water)
9. O[C@@H]1C[C@H]2C=CC=C[C@H]2O1; ΔE = 16.0 ± 0.4 kcal/mol
10. C=C1C=CCC=C1.O[C]O; ΔE = 62.9 ± 0.4 kcal/mol

---

Start: OB(O)C1C=CCC=C1
1. OBO.c1ccccc1; ΔE = -1.9 ± 0.7 kcal/mol
2. OB(O)C1C=CC=CC1; ΔE = 0.7 ± 0.6 kcal/mol  ([1,3] shift of a group)
3. OB(O)[C@@H]1C=C[C@H]2C[C@H]21; ΔE = 14.3 ± 0.6 kcal/mol
4. OB(O)[C@@H]1[C@@H]2C=CC[C@@H]21; ΔE = 13.6 ± 0.6 kcal/mol
5. OB1O[C@@H]2CC=C[C@H]1C2; ΔE = -2.6 ± 0.6 kcal/mol
6. C1=CC=CCC=1.OBO; ΔE = 75.9 ± 0.6 kcal/mol